Computed activation energies (gas phase, electronic energies; relative to separate molecules; ±4 kJ/mol)

**C#CN(C)CC.OB1C=CCO1**
1. C=C(C1C=COB1O)N(C)CC; barrier 134 kJ/mol
2. CCN(C)C#CC1COB(O)C1; barrier 329 kJ/mol
3. C=C(C1=CCOB1O)N(C)CC; barrier 332 kJ/mol
4. C[C@@H]1[C@@H]2COB(O)[C@@H]2C[C]N1C; barrier 412 kJ/mol